Calculated reactions, lowest barriers found (electronic energies, gas phase; products apart; ±2 kJ/mol)

reaction, reaction energy, barrier (kJ/mol)
CC1(C)OC=C1N -> CC(C)=C(N)C=O | -117 | 117
CC1(C)OC=C1N -> C#CN.CC(C)=O | 59 | 312